Lowest calculated barriers found (gas phase, electronic energies; products apart; closed-shell steps only)

reactant: Nc1ccc(C=C=COC(F)(F)F)cc1
product: N=C1C=CC(C=C=COC(F)(F)F)=CC1
barrier: 80.7 ± 1.1 kcal/mol
reaction energy: 27.1 ± 1.1 kcal/mol

reactant: N#CCC=C=CS
product: N#CC/C=C\C=S
barrier: 48.0 ± 0.5 kcal/mol
reaction energy: -15.1 ± 0.5 kcal/mol

reactant: N#CCC=C=CS
product: N#CCCC1=CS1
barrier: 55.7 ± 0.5 kcal/mol
reaction energy: 13.6 ± 0.5 kcal/mol

reactant: N#CCC=C=CS
product: S=CC1=CC[C]N1
barrier: 60.7 ± 0.6 kcal/mol
reaction energy: 14.8 ± 0.5 kcal/mol

reactant: N#CCC=C=CS
product: N#C/C=C/C=C/S
barrier: 65.4 ± 0.5 kcal/mol
reaction energy: -19.4 ± 0.5 kcal/mol

reactant: N#CCC=C=CS
product: C#N.C=CC#CS
barrier: 73.7 ± 0.5 kcal/mol
reaction energy: 27.1 ± 0.5 kcal/mol

reactant: N#CCC=C=CS
product: SC=C=CC1C=N1
barrier: 78.2 ± 2.1 kcal/mol
reaction energy: 41.3 ± 0.5 kcal/mol

reactant: N#CCC=C=CN
product: C#CC(N)N=C=C
barrier: 50.2 ± 0.5 kcal/mol
reaction energy: 33.3 ± 0.5 kcal/mol

reactant: N#CCC=C=CN
product: N#CC/C=C\C=N
barrier: 53.4 ± 0.5 kcal/mol
reaction energy: -15.5 ± 0.5 kcal/mol

reactant: N#CCC=C=CN
product: N#C/C=C/[C-]=C\[NH3+]
barrier: 57.6 ± 0.5 kcal/mol
reaction energy: 44.5 ± 0.5 kcal/mol

reactant: N#CCC=C=CN
product: NC=C=CC1C=N1
barrier: 79.0 ± 2.1 kcal/mol
reaction energy: 42.4 ± 0.5 kcal/mol

reactant: O=CC=C=CC1CO1
product: O/C=C\C#CC1CO1
barrier: 42.9 ± 0.4 kcal/mol
reaction energy: 5.7 ± 0.3 kcal/mol

reactant: O=CC=C=CC1CO1
product: O=C/C=C\C=C\C=O
barrier: 53.2 ± 0.4 kcal/mol
reaction energy: -37.3 ± 0.3 kcal/mol

reactant: O=CC=C=CC1CO1
product: O=C/C=C1/C=COC1
barrier: 55.4 ± 0.3 kcal/mol
reaction energy: -43.9 ± 0.4 kcal/mol

reactant: O=CC=C=CC1CO1
product: O=CC#C/C=C\CO
barrier: 58.8 ± 0.4 kcal/mol
reaction energy: -7.9 ± 0.3 kcal/mol

reactant: O=CC=C=CC1CO1
product: O=CC=C=C=CCO
barrier: 65.0 ± 0.4 kcal/mol
reaction energy: -2.4 ± 0.3 kcal/mol

reactant: O=CC=C=CC1CO1
product: CC(=O)C=C=CC=O
barrier: 66.1 ± 2.1 kcal/mol
reaction energy: -30.3 ± 0.3 kcal/mol

reactant: O=CC=C=CC1CO1
product: O/C=C\C1=CC12CO2
barrier: 66.4 ± 0.3 kcal/mol
reaction energy: 22.7 ± 0.3 kcal/mol

reactant: O=CC=C=CC1CO1
product: OC=C=C=CC1CO1
barrier: 68.6 ± 0.5 kcal/mol
reaction energy: 17.8 ± 0.3 kcal/mol

reactant: O=CC=C=CC1CO1
product: O=CC#C/C=C/CO
barrier: 73.0 ± 0.6 kcal/mol
reaction energy: -8.0 ± 0.3 kcal/mol

reactant: CC(=O)OC=C=CC=O
product: C#CC(C=O)OC(C)=O
barrier: 47.3 ± 0.4 kcal/mol
reaction energy: 4.8 ± 0.4 kcal/mol

reactant: CC(=O)OC=C=CC=O
product: CC(=O)OC#C/C=C\O
barrier: 47.9 ± 0.4 kcal/mol
reaction energy: 11.9 ± 0.4 kcal/mol

reactant: CC(=O)OC=C=CC=O
product: O=C1CC(/C=C\O)=CO1
barrier: 50.6 ± 0.5 kcal/mol
reaction energy: -25.1 ± 0.4 kcal/mol

reactant: CC(=O)OC=C=CC=O
product: C=C=O.O=CC=C=CO
barrier: 70.2 ± 0.4 kcal/mol
reaction energy: 36.1 ± 0.4 kcal/mol

reactant: CC(=O)OC=C=CC=O
product: C=C(O)OC=C=CC=O
barrier: 79.0 ± 0.4 kcal/mol
reaction energy: 27.9 ± 0.4 kcal/mol

reactant: CC(=O)OC=C=CC=O
product: CC=O.O=CC#CC=O
barrier: 79.1 ± 0.4 kcal/mol
reaction energy: 36.4 ± 0.4 kcal/mol

reactant: C=CC=C=CCN
product: C/C=C\C#CCN
barrier: 49.7 ± 0.5 kcal/mol
reaction energy: -2.4 ± 0.5 kcal/mol

reactant: C=CC=C=CCN
product: [C-]1=CC[NH2+]CC=C1
barrier: 52.7 ± 0.5 kcal/mol
reaction energy: 49.6 ± 0.5 kcal/mol

reactant: C=CC=C=CCN
product: C#CCC=C.C=N
barrier: 53.6 ± 0.5 kcal/mol
reaction energy: 27.3 ± 0.5 kcal/mol

reactant: C=CC=C=CCN
product: NCC1=CC=CC1
barrier: 74.7 ± 0.5 kcal/mol
reaction energy: -31.0 ± 0.5 kcal/mol

reactant: C=CC=C=CCN
product: C#C.C#CCCN
barrier: 77.1 ± 0.5 kcal/mol
reaction energy: 42.4 ± 0.5 kcal/mol